[1,6] hydrogen shift, calculated (electronic energies, gas phase; closed-shell steps only)

reaction energy, barrier in kcal/mol
CN=C=C(F)C=N>>C=N[C]/C(F)=C\N  11.9 ± 0.5  55.9 ± 0.5
CC#CC1=NN(C)/C1=C/C>>C=C=C=C1N=[N+](C)[C-]1CC  35.0 ± 0.7  76.2 ± 0.7
O=CBC1=NCCC1>>O/C=[BH-]/C1=[N+]=CCC1  6.2 ± 0.6  64.4 ± 0.6
N#CC(Cl)(Cl)/C(F)=C(/O)Cl>>[NH+]#CC(Cl)(Cl)/C(F)=C(/[O-])Cl  46.4 ± 0.7  50.2 ± 0.8
CCNC(C)C(=O)C(=N)O>>C/C=[NH+]/C(C)/C([O-])=C(/N)O  49.2 ± 0.7  71.2 ± 2.1
C=C(F)C(=O)OP(C)NN>>C=P(=[NH+]N)O/C([O-])=C(\C)F  58.6 ± 2.1  72.3 ± 2.1
C=CN(C#CC(C)Cl)C=O>>C/C=[N+](\[C-]=C=C(C)Cl)C=O  39.1 ± 2.1  63.5 ± 0.8